Partners for C=C=Cc1ccccc1: lowest computed barriers found (gas phase, no zero-point energy; relative to separate molecules)

| partner | products | barrier (kJ/mol) | reaction energy (kJ/mol) |
|---|---|---|---|
| methanethiol | C=C(Cc1ccccc1)SC | 179 ± 3 | -136 ± 3 |
| furan | C=C1C=C2C=CC=C[C@@H]2[C@@H]2OC=C[C@H]12 | 146 ± 3 | -54 ± 2 |
| hydrogen chloride | C=C(Cl)/C=C1/C=CC=CC1 | 159 ± 3 | 9 ± 3 |
| phosphine | C=C/C=C1/C=CC=CC1P | 122 ± 9 | -38 ± 3 |
| aniline | C=C1[C@@H]2C=C[C@@H](C(N)=C2)[C@H]1c1ccccc1 | 134 ± 5 | -39 ± 5 |
| silane | C=C([SiH3])/C=C1/C=CC=CC1 | 164 ± 3 | -43 ± 3 |